Lowest calculated barriers found (gas phase, no zero-point energy; reactants and products apart; closed-shell steps only; machine-learned potential)

**NC1(S)COP1C(=O)F**
1. NC1(S)COP1(F)=C=O; Ea = 92 ± 3 kJ/mol, ΔE = 79 ± 3 kJ/mol  ([1,2] shift of a group)
2. NC(=S)COPC(=O)F; Ea = 122 ± 3 kJ/mol, ΔE = -68 ± 3 kJ/mol
3. [NH3+]C1([S-])COP1C(=O)F; Ea = 134 ± 3 kJ/mol, ΔE = 85 ± 3 kJ/mol  ([1,3] hydrogen shift)
4. NC(=S)CO/P=C(/O)F; Ea = 158 ± 3 kJ/mol, ΔE = 27 ± 3 kJ/mol
5. N=C(S)CO/P=C(/O)F; Ea = 184 ± 3 kJ/mol, ΔE = 89 ± 3 kJ/mol
6. N=C1COP1C(=O)F.S; Ea = 200 ± 3 kJ/mol, ΔE = 70 ± 3 kJ/mol  (loss of hydrogen sulfide)
7. COP(C(=O)F)C(N)=S; Ea = 258 ± 3 kJ/mol, ΔE = -68 ± 3 kJ/mol


**CC(C)(C)[C@H]1N[C@@H]1Oc1ccccc1**
1. CC(C)(C)[CH-]/[NH+]=C/Oc1ccccc1; Ea = 186 ± 4 kJ/mol, ΔE = 127 ± 4 kJ/mol  (ring opening)
2. CC(C)(C)/C=C/NC1C=CC=CC1=O; Ea = 252 ± 4 kJ/mol, ΔE = 22 ± 4 kJ/mol
3. CC(C)(C)C/N=C/Oc1ccccc1; Ea = 274 ± 4 kJ/mol, ΔE = -63 ± 4 kJ/mol


**CC(N)PO**
1. CC([NH3+])[P-]O; Ea = 202 ± 2 kJ/mol, ΔE = 171 ± 1 kJ/mol  ([1,3] hydrogen shift)
2. CC=N.OP; Ea = 267 ± 2 kJ/mol, ΔE = 99 ± 2 kJ/mol
3. C=CPO.N; Ea = 303 ± 1 kJ/mol, ΔE = 71 ± 1 kJ/mol  (loss of ammonia)
4. CC[NH2+]P[O-]; Ea = 321 ± 1 kJ/mol, ΔE = 29 ± 1 kJ/mol


**COC(C)C(N)=S**
1. COC(C)C(=N)S; Ea = 170 ± 2 kJ/mol, ΔE = 49 ± 2 kJ/mol  ([1,3] hydrogen shift)
2. CO/C(C)=C(\N)S; Ea = 260 ± 2 kJ/mol, ΔE = 74 ± 2 kJ/mol  ([1,3] hydrogen shift)
3. C=CC(N)=S.CO; Ea = 310 ± 2 kJ/mol, ΔE = 87 ± 2 kJ/mol  (loss of methanol)
4. CO[C@H]1C[C@@]1(N)S; Ea = 346 ± 2 kJ/mol, ΔE = 133 ± 2 kJ/mol
5. CCOC.N=C=S; Ea = 396 ± 2 kJ/mol, ΔE = 87 ± 2 kJ/mol


**CC1=CC(N)(P)N1**
1. CC(=N)/C=C(/N)P; Ea = 65 ± 2 kJ/mol, ΔE = -87 ± 2 kJ/mol  (ring opening)
2. C/C(N)=C/C(=N)P; Ea = 246 ± 2 kJ/mol, ΔE = -112 ± 2 kJ/mol


**CC(=C=N)C(=O)SC(C)(C)C**
1. C/C(C#N)=C(/O)SC(C)(C)C; Ea = 126 ± 3 kJ/mol, ΔE = -33 ± 3 kJ/mol  ([1,5] hydrogen shift)
2. CC(C)(C)SC(=O)C1(C)C=N1; Ea = 265 ± 3 kJ/mol, ΔE = 77 ± 3 kJ/mol
3. Cc1cnoc1SC(C)(C)C; Ea = 277 ± 3 kJ/mol, ΔE = 41 ± 3 kJ/mol
4. C=C(C=N)C(=O)SC(C)(C)C; Ea = 308 ± 3 kJ/mol, ΔE = -7 ± 3 kJ/mol  ([1,3] hydrogen shift)


**CC1=N[C@H](N)[C@H](C)C1**
1. CC1=CC(C)C=N1.N; Ea = 216 ± 2 kJ/mol, ΔE = 74 ± 2 kJ/mol  (loss of ammonia)
2. CC(=N)CC(C)C=N; Ea = 267 ± 2 kJ/mol, ΔE = 62 ± 2 kJ/mol
3. C=CCC(C)/N=C/N; Ea = 358 ± 3 kJ/mol, ΔE = 71 ± 2 kJ/mol
4. CC/C=C(C)\N=C\N; Ea = 364 ± 2 kJ/mol, ΔE = 53 ± 2 kJ/mol
5. CCC/C(C)=N\C=N; Ea = 402 ± 2 kJ/mol, ΔE = 62 ± 2 kJ/mol


**C=C(CBr)C(C)C**
1. CC(C)C1(Br)CC1; Ea = 249 ± 9 kJ/mol, ΔE = 26 ± 2 kJ/mol
2. C/C(=C/Br)C(C)C; Ea = 319 ± 2 kJ/mol, ΔE = -1 ± 2 kJ/mol  ([1,3] hydrogen shift)
3. C=C(CBr)CCC; Ea = 584 ± 3 kJ/mol, ΔE = 1 ± 2 kJ/mol


**CC(=O)[C@H]1N[C@@H]1c1ccccc1**
1. C/C([O-])=C/[NH+]=C/c1ccccc1; Ea = 141 ± 4 kJ/mol, ΔE = 11 ± 4 kJ/mol  (ring opening)
2. C/C(O)=C/C(=N)c1ccccc1; Ea = 279 ± 9 kJ/mol, ΔE = -76 ± 4 kJ/mol


**FC1=CC=NC1.N=C1CC1C=O**
1. N=C1C[C@H]1[C@@H](O)[C@@H]1C=NC=C1F; Ea = 125 ± 4 kJ/mol, ΔE = -47 ± 4 kJ/mol  (addition)
2. N=C1C[C@H]1[C@H](O)[C@@H]1C=NC=C1F; Ea = 129 ± 4 kJ/mol, ΔE = -45 ± 4 kJ/mol  (addition)
3. O=C[C@H]1C/C1=[NH+]/[C@@]1(F)C=C[N-]C1; Ea = 137 ± 9 kJ/mol, ΔE = 110 ± 9 kJ/mol  (addition)
4. O=C[C@H]1C[C@H]1N[C@@H]1C=C(F)C=N1; Ea = 146 ± 4 kJ/mol, ΔE = -115 ± 4 kJ/mol  (addition)
5. O=C[C@H]1C/C1=N/[C@@H]1C=C(F)CN1; Ea = 166 ± 4 kJ/mol, ΔE = -51 ± 4 kJ/mol  (addition)
6. O=C[C@H]1C/C1=N/[C@@]1(F)CC=NC1; Ea = 178 ± 4 kJ/mol, ΔE = -105 ± 4 kJ/mol  (addition)
7. N=C1C[C@H]1C(=O)N1C=C[C@H](F)C1; Ea = 186 ± 4 kJ/mol, ΔE = -151 ± 4 kJ/mol  (addition)
8. O=CC1=C(N[C@H]2C=NC[C@@H]2F)C1; Ea = 217 ± 4 kJ/mol, ΔE = -33 ± 4 kJ/mol  (addition)
9. O=C[C@H]1C=C1N[C@H]1C=NC[C@@H]1F; Ea = 226 ± 4 kJ/mol, ΔE = -23 ± 4 kJ/mol  (addition)


**C=COCC(C)(N)N**
1. C=COCC(C)=N.N; Ea = 241 ± 2 kJ/mol, ΔE = 62 ± 2 kJ/mol  (loss of ammonia)
2. C[C@H]1N[C@@](C)(N)CO1; Ea = 247 ± 2 kJ/mol, ΔE = -59 ± 2 kJ/mol
3. C=COCC(=C)N.N; Ea = 304 ± 2 kJ/mol, ΔE = 69 ± 2 kJ/mol  (loss of ammonia)
4. C=COC.CC(=N)N; Ea = 342 ± 2 kJ/mol, ΔE = 48 ± 2 kJ/mol
5. C#C.CC(N)(N)CO; Ea = 343 ± 2 kJ/mol, ΔE = 139 ± 2 kJ/mol  (loss of acetylene)
6. C.C=COCC(=N)N; Ea = 373 ± 2 kJ/mol, ΔE = 35 ± 2 kJ/mol  (loss of methane)


**N#CC#COC1=CC1**
1. C#CCC(=C=O)C#N; Ea = 140 ± 2 kJ/mol, ΔE = -260 ± 2 kJ/mol